Calculated relative energies of isomers, kJ/mol (gas phase, no zero-point energy; best shapes found; ±2 kJ/mol)

C=C(Br)C(N)(C=O)C=O  0
NC(=C=O)[C@@H]1OC[C@H]1Br  76
N[C@@]1(C=O)[C@@H]2OC[C@@]21Br  127

O=CC(=O)SNCl  0
O=CC(=S)ONCl  145
ClNO[C@@]12O[C@@H]1S2  412

CCC(BO)=C=O  0
CCC#COBO  52
CCC1C2=[O+][B-]21O  153

NCC[SiH]1CCCC1  0
CCCC[SiH](C)C=N  47
CCCC[Si@@H]1C[C@H]1N  138
CCCC[SiH-]CC=[NH2+]  208
CCCC[Si-]1CC1[NH3+]  299

CC(C)(C)[S+]1CC1C(F)F  0
CC(C)(C)[S+]1CCC1(F)F  1
CC(C)(C)[S+]1CC(F)C1F  36

C[C@@H]1S[C@@H](N)C1(C)C  0
CSC(C)/C(C)=C/N  19
CS[C@@H](C)[C@@H](C)C=N  28

C[C@H](O)[C@H]1CCCNC1  0
CNC[C@@H]1CCO[C@H]1C  50
C=CC(CCO)CNC  105

CNC(=O)CC/C=C\S  0
CN[C@@]12CC[C@@H](CS1)O2  13
C/N=C1\CCC(CS)O1  27
C/N=C1\CCC(O)CS1  34

NC1CCC(=O)C1=S  0
CCC1(C=N)SC1=O  47
CCC(=O)C(=S)C=N  50
C/C=C1\OC(N)C1=S  101
CC/C(O)=C1\SC1=N  117

C=NC(=N)O  0
O=C1CNN1  89
C=C(O)N=N  105
CN1NC1=O  151
OC12CN1N2  260